Computed reactions, easiest found (gas phase, electronic energies; reactants and products apart; closed-shell steps only)

reaction, reaction energy, barrier (kcal/mol)
C#CN.[SiH4]>>N/C=C/[SiH3],-51.5 ± 0.3,46.5 ± 0.4
C#CN.[SiH4]>>N[C]C[SiH3],-17.7 ± 0.3,47.6 ± 0.4
C#CN.[SiH4]>>C#CN[SiH3].[H][H],-7.6 ± 0.3,48.4 ± 0.3
C#CN.[SiH4]>>NC#C[SiH3].[H][H],-6.0 ± 0.3,65.9 ± 0.3
C#CNCCO.N#CC1=C(F)N1>>C=C(NCCO)C1(C#N)N=C1F,-81.6 ± 0.8,5.1 ± 0.8
C#CNCCO.N#CC1=C(F)N1>>N#C[C@]12N[C@@]1(F)C=C2NCCO,-72.5 ± 0.9,7.5 ± 0.8
CS(=O)C(=O)CCC(=O)c1ccc(F)cc1>>CSO.O=C1CC=C(c2ccc(F)cc2)O1,+2.8 ± 1.1,33.5 ± 1.1
CS(=O)C(=O)CCC(=O)c1ccc(F)cc1>>CS(=O)/C(O)=C/CC(=O)c1ccc(F)cc1,+8.0 ± 1.1,79.3 ± 1.1
C#CC(F)(F)F.C#N>>F/C=N\C=C=C(F)F,+3.9 ± 0.6,56.9 ± 0.6
C#CC(F)(F)F.C#N>>N=CC#CC(F)(F)F,-9.7 ± 0.6,77.3 ± 0.6
C#CC(F)(F)F.C#N>>N#C/C=C/C(F)(F)F,-47.7 ± 0.6,84.5 ± 0.6
C#CC(F)(F)F.C#N>>F/C=N\C1=CC1(F)F,+8.3 ± 0.6,86.1 ± 0.6
C#CC(F)(F)F.C#N>>FC1=CC=NC1(F)F,-30.2 ± 0.6,88.5 ± 0.6
C#CC(F)(F)F.C#N>>C#CC(F)(F)/N=C\F,-2.1 ± 0.6,91.5 ± 0.6
C#C[N+](=O)[O-].N>>[NH3+]C=C=[N+]([O-])[O-],+5.6 ± 0.4,19.2 ± 0.4
C#C[N+](=O)[O-].N>>C#CN=O.[NH3+][O-],+51.5 ± 0.4,70.5 ± 0.4
C#CCO.C1=CCC=C1>>OCC1=C[C@H]2C=C[C@@H]1C2,-34.6 ± 0.4,19.8 ± 0.4
C#CCO.C1=CCC=C1>>OC=C=CC1CC=CC1,-24.1 ± 0.4,27.6 ± 0.4
C#CCO.C1=CCC=C1>>C=C(CO)C1C=CC=C1,-38.7 ± 0.4,32.8 ± 0.4
C#CCO.C1=CCC=C1>>C#CCOC1C=CCC1,-12.2 ± 0.4,48.9 ± 0.4
C#CC=C.CS>>C=C=CCSC,-23.6 ± 0.4,38.5 ± 0.5
C#CC=C.CS>>CC=C=CSC,-26.0 ± 0.4,40.0 ± 0.4
C#CC=C.CS>>C#CC(C)SC,-22.3 ± 0.4,40.3 ± 2.0
C#CC=C.CS>>C#CCCSC,-21.9 ± 0.4,49.6 ± 0.5
C#C[N+](=O)[O-].P>>C#CN1O[PH3]O1,-9.3 ± 0.5,25.8 ± 0.4
C#C[N+](=O)[O-].P>>C#CN(O)OP,-16.8 ± 0.4,33.9 ± 2.0
C#C[N+](=O)[O-].P>>C#CN=O.O=[PH3],-25.9 ± 0.4,37.0 ± 2.1